Calculated start, saddle point and product (gas phase, electronic energies; ±0.6 kcal/mol)

CCC(O)(Cl)P(F)NC → CCC(=O)P(F)NC.Cl (loss of hydrogen chloride)

19
reactant, positions in Å
C 1.9 2.1 0.3
C 1.2 1.5 -0.9
C 0.6 0.1 -0.7
O 0.1 -0.3 -1.9
Cl 1.8 -1.1 -0.0
P -0.9 0.2 0.5
F -0.2 0.4 1.9
N -1.3 -1.5 0.4
C -2.6 -2.0 0.8
H 1.2 2.3 1.1
H 2.7 1.5 0.7
H 2.3 3.1 0.0
H 0.4 2.1 -1.3
H 1.9 1.3 -1.7
H -0.5 -1.1 -1.8
H -0.5 -2.1 0.5
H -2.6 -2.3 1.8
H -2.8 -2.9 0.2
H -3.3 -1.2 0.6

19
transition state, 32.3 kcal/mol above the reactant
C 1.9 2.1 0.3
C 1.0 1.7 -0.9
C 0.3 0.4 -0.8
O 0.4 -0.4 -1.8
Cl 1.6 -2.0 0.1
P -1.0 0.2 0.4
F -0.2 0.7 1.7
N -1.3 -1.4 0.5
C -2.6 -2.0 0.8
H 1.3 2.3 1.1
H 2.6 1.2 0.5
H 2.5 2.9 -0.0
H 0.3 2.5 -1.1
H 1.6 1.6 -1.9
H 0.3 -1.3 -1.5
H -0.4 -2.0 0.6
H -2.6 -2.3 1.8
H -2.8 -2.8 0.1
H -3.3 -1.2 0.7

19
product, 5.1 kcal/mol relative to the reactant
C 2.0 2.1 0.1
C 1.0 1.9 -0.9
C 0.3 0.5 -0.8
O 0.8 -0.4 -1.3
Cl 0.4 -3.6 -1.1
P -1.4 0.4 0.1
F -0.9 1.5 1.2
N -1.2 -1.1 0.7
C -2.3 -1.9 1.1
H 1.6 2.0 1.1
H 2.8 1.3 0.0
H 2.5 3.0 0.0
H 0.2 2.7 -0.8
H 1.4 2.0 -1.9
H 0.5 -2.3 -1.2
H -0.3 -1.4 0.9
H -2.4 -1.9 2.2
H -2.2 -2.9 0.7
H -3.2 -1.5 0.7

Bond lengths, start to saddle to product (Å; atoms in order): C3–Cl5 1.83, 2.87, 4.14; O4–H15 0.97, 1.00, 1.89; Cl5–H15 2.85, 2.18, 1.29